Isomers by computed energy, kcal/mol (gas phase, electronic energies; best shapes found; from a machine-learned potential)

isomer,energy
CCCP1(O)=NCON1,0
CCCP1NOCN1O,50 ± 1
CCC/P(=N/[O-])=[N+](\C)O,69 ± 2
CCCP(#[N+][O-])NOC,74 ± 2

isomer,energy
NCC(N)(C=O)C(=O)Cl,0
NCC(N)(Cl)C(=O)C=O,7 ± 1
NC[C@@]1(N)C(=O)[C@H]1OCl,85 ± 1